Lowest calculated barriers found (gas phase, no zero-point energy; reactants and products apart; closed-shell steps only; machine-learned potential)

reactant: CC1=N[C]OC1.SC1N=CCS1
product: CC1=N[C@H](S[C@@H]2N=CCS2)OC1
barrier: 15 ± 4 kJ/mol
reaction energy: -250 ± 4 kJ/mol

reactant: CC1=N[C]OC1.SC1N=CCS1
product: C[C-]1COC(SC2N=CCS2)=[NH+]1
barrier: 89 ± 4 kJ/mol
reaction energy: -78 ± 4 kJ/mol

reactant: C1=NCON=C1.CCOC(C)=N
product: CCOC(C)=N.N#C/C=N\CO
barrier: 205 ± 4 kJ/mol
reaction energy: -124 ± 4 kJ/mol

reactant: C1=NCON=C1.CCOC(C)=N
product: CCOC1(C)NN2C=CN1OC2
barrier: 240 ± 4 kJ/mol
reaction energy: 115 ± 4 kJ/mol

reactant: C1=NCON=C1.CCOC(C)=N
product: C=NOC/N=C\N=C(\C)OCC
barrier: 342 ± 4 kJ/mol
reaction energy: 9 ± 4 kJ/mol

reactant: C=C=C1O[C@](C)(S)N=N[C@H]1O
product: C=C=C1O[C@](C)([S-])[NH+]=N[C@H]1O
barrier: 129 ± 3 kJ/mol
reaction energy: 80 ± 3 kJ/mol

reactant: N=C1CC(F)N1.O=C(S)CCO
product: N=C1CC(F)N1.OCCC(O)=S
barrier: 96 ± 4 kJ/mol
reaction energy: 17 ± 4 kJ/mol

reactant: N=C1CC(F)N1.O=C(S)CCO
product: NC1=NC(F)C1.OC/C=C(\O)S
barrier: 146 ± 4 kJ/mol
reaction energy: 81 ± 4 kJ/mol

reactant: O=C1S[C@]2(F)CCC[C@H]1C2
product: O=C(S)C1C=C(F)CCC1
barrier: 293 ± 3 kJ/mol
reaction energy: 74 ± 3 kJ/mol

reactant: O=C1S[C@]2(F)CCC[C@H]1C2
product: O=C(S)C1CCC=C(F)C1
barrier: 299 ± 3 kJ/mol
reaction energy: 74 ± 3 kJ/mol

reactant: O=C1S[C@]2(F)CCC[C@H]1C2
product: OC(=S)C1CCC=C(F)C1
barrier: 312 ± 3 kJ/mol
reaction energy: 84 ± 3 kJ/mol

reactant: O=C1S[C@]2(F)CCC[C@H]1C2
product: F.O=C1SC2=CCCC1C2
barrier: 345 ± 3 kJ/mol
reaction energy: 181 ± 3 kJ/mol

reactant: C=CC(=O)N(N)C(=S)Cl
product: N[N+]1=C(Cl)SCC=C1[O-]
barrier: 88 ± 3 kJ/mol
reaction energy: 60 ± 3 kJ/mol

reactant: C=CC(=O)N(N)C(=S)Cl
product: C=C/C(O)=N/NC(=S)Cl
barrier: 213 ± 3 kJ/mol
reaction energy: -22 ± 3 kJ/mol

reactant: C=CC(=O)N(N)C(=S)Cl
product: C=C=C=O.N/N=C(/S)Cl
barrier: 225 ± 3 kJ/mol
reaction energy: 199 ± 3 kJ/mol

reactant: C=CC(=O)N(N)C(=S)Cl
product: CC=C=O.N=NC(=S)Cl
barrier: 247 ± 3 kJ/mol
reaction energy: 162 ± 3 kJ/mol

reactant: C=CC(=O)N(N)C(=S)Cl
product: C/C=C(/[O-])[N+](=N)C(=S)Cl
barrier: 256 ± 9 kJ/mol
reaction energy: 189 ± 9 kJ/mol

reactant: C=NC(=C)C1(CC)CO1
product: CCC12COCN=C1C2
barrier: 189 ± 3 kJ/mol
reaction energy: 38 ± 3 kJ/mol

reactant: C=NC(=C)C1(CC)CO1
product: C=NC(=C)C(C=O)CC
barrier: 223 ± 9 kJ/mol
reaction energy: -77 ± 3 kJ/mol

reactant: C=NC(=C)C1(CC)CO1
product: C=NC(=C)/C(=C\C)CO
barrier: 252 ± 3 kJ/mol
reaction energy: -33 ± 3 kJ/mol

reactant: C=NC(=C)C1(CC)CO1
product: C=C=NCCC(=O)CC
barrier: 268 ± 3 kJ/mol
reaction energy: -82 ± 3 kJ/mol

reactant: O=NSN1CNCC=C1Br
product: C=NCC/C(Br)=N/SN=O
barrier: 225 ± 3 kJ/mol
reaction energy: 22 ± 3 kJ/mol

reactant: O=NSN1CNCC=C1Br
product: ON1SN2CN1CC=C2Br
barrier: 245 ± 3 kJ/mol
reaction energy: 73 ± 3 kJ/mol

reactant: CPO/C(F)=C\N
product: C=P.NCC(=O)F
barrier: 165 ± 2 kJ/mol
reaction energy: 49 ± 2 kJ/mol

reactant: CPO/C(F)=C\N
product: CPC(N)C(=O)F
barrier: 184 ± 2 kJ/mol
reaction energy: -70 ± 2 kJ/mol

reactant: CPO/C(F)=C\N
product: C/P=[O+]/[C-](F)CN
barrier: 205 ± 2 kJ/mol
reaction energy: 134 ± 9 kJ/mol

reactant: CPO/C(F)=C\N
product: CPF.NC=C=O
barrier: 213 ± 2 kJ/mol
reaction energy: 39 ± 2 kJ/mol

reactant: CPO/C(F)=C\N
product: CPOC#CN.F
barrier: 315 ± 2 kJ/mol
reaction energy: 175 ± 2 kJ/mol

reactant: CC(F)(S)C(=C=N)CO
product: CC(=S)C(=C=N)CO.F
barrier: 154 ± 3 kJ/mol
reaction energy: 6 ± 3 kJ/mol

reactant: CC(F)(S)C(=C=N)CO
product: C=C(C#N)C(C)(F)S.O
barrier: 177 ± 3 kJ/mol
reaction energy: -55 ± 3 kJ/mol

reactant: CC(F)(S)C(=C=N)CO
product: C/C(F)=C(/C#N)CO.S
barrier: 185 ± 3 kJ/mol
reaction energy: -16 ± 3 kJ/mol

reactant: CC(F)(S)C(=C=N)CO
product: C[C@](F)([S-])[C@H](C#[NH+])CO
barrier: 195 ± 3 kJ/mol
reaction energy: 130 ± 3 kJ/mol

reactant: CC(F)(S)C(=C=N)CO
product: C/C(S)=C(/C#N)CO.F
barrier: 200 ± 3 kJ/mol
reaction energy: -55 ± 3 kJ/mol

reactant: CC(F)(S)C(=C=N)CO
product: C=O.CC(F)(S)C#CN
barrier: 206 ± 3 kJ/mol
reaction energy: 144 ± 3 kJ/mol

reactant: CC(F)(S)C(=C=N)CO
product: C=C(C(=N)O)C(C)(F)S
barrier: 235 ± 3 kJ/mol
reaction energy: -89 ± 3 kJ/mol

reactant: CC(F)(S)C(=C=N)CO
product: C=O.CC(F)(S)C=C=N
barrier: 277 ± 3 kJ/mol
reaction energy: 86 ± 3 kJ/mol

reactant: CNOC=C=O.SCC1=NC1
product: CNO[C@H]1C(=O)[C@]2(CS)CN12
barrier: 76 ± 3 kJ/mol
reaction energy: -178 ± 3 kJ/mol

reactant: CNOC=C=O.SCC1=NC1
product: CNOC#COC1(CS)CN1
barrier: 144 ± 3 kJ/mol
reaction energy: 35 ± 3 kJ/mol

reactant: CNOC=C=O.SCC1=NC1
product: CNOCC(=O)N1C=C1CS
barrier: 147 ± 4 kJ/mol
reaction energy: -44 ± 3 kJ/mol

reactant: C=CN1CSCCS1
product: C/C=N\CSCC=S
barrier: 213 ± 2 kJ/mol
reaction energy: 40 ± 2 kJ/mol

reactant: C=CN1CSCCS1
product: C/C=N/CSCC=S
barrier: 240 ± 2 kJ/mol
reaction energy: 23 ± 2 kJ/mol

reactant: C=CN1CSCCS1
product: C=C/N=C\SCCS
barrier: 265 ± 9 kJ/mol
reaction energy: 16 ± 2 kJ/mol

reactant: C=CN1CSCCS1
product: C=CSN(C=C)CS
barrier: 323 ± 9 kJ/mol
reaction energy: 80 ± 2 kJ/mol

reactant: C=CN1CSCCS1
product: C=CN1CSCC1S
barrier: 371 ± 9 kJ/mol
reaction energy: -18 ± 2 kJ/mol